Isomers, calculated energies in kJ/mol (gas phase, electronic energies; best shapes found; from a machine-learned potential)

C=C(NBOC)OC < COBC(=N)COC < BN/C(=C/OC)OC < COCC1(OC)BN1
0, 139 ± 2, 207 ± 2, 284 ± 2

C=C=C1CC(OC)=C1[SiH3] < C=C=C=C([SiH3])C(=C)OC < C=C=C1[SiH2]/C1=C(\C)OC < C=C=CC(=[SiH2])C(=C)OC < COC1=C([SiH3])C#CCC1
0, 5 ± 3, 38 ± 3, 52 ± 3, 90 ± 3

CC(C)NC(N)=S < CC(C)SC(=N)N < CC(C)NC(=N)S < CC(C)/N=C(\N)S < CC(C)[NH2+]C(=N)[S-] < CC(C)/N=C(/[NH3+])[S-]
0, 38 ± 2, 55 ± 2, 64 ± 2, 114 ± 2, 118 ± 2

N=C(N)SF < NNC(F)=S < NC(=S)NF < N/C(S)=N\F < N=C(S)NF < [NH3+]/C([S-])=N/F < N=C([S-])[NH2+]F
0, 14 ± 2, 98 ± 2, 114 ± 2, 164 ± 2, 202 ± 2, 241 ± 2

C[C@H]1C[C@H]2CO[C@]1(C)C2 < C=C[C@@]1(C)C[C@@H](C)CO1 < C=C/C(C)=C/C(C)CO < C=CC(C)(O)CC(=C)C ≈ C=CC(=C)CC(C)CO < C=C=C(C)CC(C)CO < C=C=C(C)OCC(C)C
0, 61 ± 2, 94 ± 2, 98 ± 2, 98 ± 2, 157 ± 2, 173 ± 2

CC(C)(CF)CNC=O < CC1(C)CNCOC1F < C[C@@H](F)[C@@]1(C)CNCO1 ≈ CC(C)(F)C1CNCO1 < CC(C)(C=O)CNCF < C=NCOC(F)C(C)C
0, 29 ± 3, 57 ± 3, 57 ± 3, 65 ± 3, 108 ± 3

C=C(C)/C=N/OC=O < C=C(C)C1=NOCO1 < CC1=C2OCON2C1 < C=C(C)[C-]1NOC=[O+]1
0, 19 ± 2, 196 ± 2, 275 ± 9

C/C(=C/C=O)C(C)(O)N=O < CC#CC(O)O/N=C(\C)O < CC(=C=CO)C(C)(O)N=O
0, 22 ± 3, 84 ± 3

CS(=O)(=O)NC(=S)NF < CS(=O)(=O)N/C(S)=N\F < CS(=O)(=O)/N=C(/S)NF < CS(=O)(O)=NC(=S)NF < CS(=O)(=O)[NH2+]/C([S-])=N/F < C=S(=O)(O)NC(=S)NF
0, 20 ± 3, 61 ± 3, 71 ± 3, 121 ± 3, 208 ± 3

C[C@@](Cl)(C=O)[C@H](C=O)CBr < CC(Cl)(C=O)O/C=C/CBr < C/C(Cl)=C\OC(C=O)CBr
0, 53 ± 3, 66 ± 3